Calculated barriers (gas phase, electronic energies; relative to separate molecules; machine-learned potential)

C=CB1OC1N.Clc1conc1Br

| product | barrier (eV) |
|---|---|
| C=CB([O-])C=[NH2+].O=CC1(Cl)N=C1Br | 1.83 ± 0.10 |
| C=CB1O[C@H]1N[C@@H]1ONC(Br)=C1Cl | 2.06 ± 0.04 |
| [NH2+]=CB([O-])/C=C/C1ONC(Br)=C1Cl | 2.35 ± 0.04 |

C=C(O)N(C[SiH3])[SiH2]C

| product | barrier (eV) |
|---|---|
| C=C([O-])[NH+](C[SiH3])[SiH2]C | 1.74 ± 0.03 |
| C=C=O.C[SiH2]NC[SiH3] | 1.79 ± 0.02 |
| C[SiH2]N(C[SiH3])C(C)=O | 1.83 ± 0.02 |
| C=C=NC[SiH3].C[SiH2]O | 1.86 ± 0.02 |
| C=C1O[SiH2]CN1[SiH2]C.[H][H] | 1.92 ± 0.03 |
| C[SiH-]/[N+](C[SiH3])=C(\C)O | 1.93 ± 0.03 |
| C=C(O)N([SiH2]C)[SiH2]C | 3.10 ± 0.02 |

CNSC(N)/C=N/CS

| product | barrier (eV) |
|---|---|
| CNSC(N)/C=[NH+]/C[S-] | 1.48 ± 0.03 |
| CNS/C(N)=C\NCS | 2.75 ± 0.03 |
| CNSC(N)CN1CS1 | 2.84 ± 0.09 |

C1N[C@H]2O[C@@H]12.CSC=O

| product | barrier (eV) |
|---|---|
| CSC(=O)[C@@H]1NC[C@@H]1O | 1.08 ± 0.03 |
| CS.O=CN1C[C@@H]2O[C@@H]21 | 1.43 ± 0.03 |

C/C=C1\CC1=N.N=C1C=CC1=O

| product | barrier (eV) |
|---|---|
| C[C@H](C1=CC1=N)[C@@H]1CC(=N)C1=O | 1.41 ± 0.04 |

C/C(C#N)=C(\F)S

| product | barrier (eV) |
|---|---|
| CC(=C=N)C(F)=S | 1.65 ± 0.02 |

CC(F)BN

| product | barrier (eV) |
|---|---|
| CC1[NH2+][BH-]1F | 1.99 ± 0.02 |
| C=CBN.F | 2.40 ± 0.02 |
| CC(F)B=N.[H][H] | 3.53 ± 0.02 |
| C/C=B/N.F | 3.57 ± 0.02 |
| CCB(N)F | 3.58 ± 0.02 |

C=C(F)C(S)/C=C(\C)CC

| product | barrier (eV) |
|---|---|
| C=C(CC)[C@H]1[C@@H](S)[C@]1(C)F | 2.18 ± 0.03 |
| C=C(F)[C@H]1S[C@@H]1[C@H](C)CC | 2.53 ± 0.03 |
| C/C=C(/C)[C@H]1[C@@H](S)[C@]1(C)F | 2.58 ± 0.03 |
| C#CF.CCC(C)/C=C/S | 3.86 ± 0.03 |